Easiest reactions found, calculated (gas phase, no zero-point energy; products apart)

{"reactant": "C=C(F)C/C(O)=C/C", "reactions_kcal_mol": [{"product": "C=C(C)F.CC=C=O", "barrier": 42.7, "reaction_energy": 17.0, "error": 0.6}, {"product": "C=C=C/C(O)=C/C.F", "barrier": 71.4, "reaction_energy": 22.2, "error": 0.6, "type": "loss of hydrogen fluoride"}, {"product": "C=C(F)[C@H]1[C@H](C)[C@H]1O", "barrier": 73.9, "reaction_energy": 12.5, "error": 0.6}, {"product": "C[C@H]1C[C@@H](F)C=C1O", "barrier": 74.7, "reaction_energy": -18.2, "error": 0.6}, {"product": "C=C(F)C=C=CC.O", "barrier": 81.5, "reaction_energy": 26.6, "error": 0.6, "type": "loss of water"}]}

{"reactant": "C=C(S)N=C=C(C)S", "reactions_kcal_mol": [{"product": "C=C([S-])[N+]#CC(C)S", "barrier": 27.1, "reaction_energy": 18.4, "error": 0.6, "type": "[1,5] hydrogen shift"}, {"product": "C=C([S-])/N=C/C(C)=[SH+]", "barrier": 31.7, "reaction_energy": 18.9, "error": 2.1, "type": "[1,4] hydrogen shift"}, {"product": "C/C(S)=C1/CC(S)=N1", "barrier": 33.0, "reaction_energy": -9.6, "error": 0.6, "type": "ring closure (ring of 4)"}, {"product": "C/C(S)=C1\\CC(S)=N1", "barrier": 33.0, "reaction_energy": -9.2, "error": 0.6, "type": "ring closure (ring of 4)"}, {"product": "CC(=S)C1=NC1(C)S", "barrier": 36.3, "reaction_energy": 3.8, "error": 0.6}, {"product": "C=C(S)/N=C/C(C)=S", "barrier": 47.0, "reaction_energy": -14.3, "error": 0.6, "type": "[1,3] hydrogen shift"}, {"product": "C=C(S)/N=C\\C(C)=S", "barrier": 51.6, "reaction_energy": -6.8, "error": 0.6, "type": "[1,3] hydrogen shift"}]}